Calculated reactions (electronic energies, gas phase; ±0.7 kcal/mol)

product, barrier (kcal/mol)

Start: C=C=C(C#N)C(C)(O)CC
CC#CC#N.CCC(C)=O	42.2
C=C=C=C=N.CCC(C)=O	52.5
C=C(O)CC.C=C=C=C=N	69.7
C=C=CC#N.CCC(C)=O	70.3
C=C=C(C#N)/C(C)=C/C.O	71.1
C=C[C@]1(C#N)O[C@]1(C)CC	75.0
C=C=C1C(=N)OC1(C)CC	80.7
C=C=C(C#N)C(C)=O.CC	88.2
C.C=C=C(C#N)C(=O)CC	90.2